Calculated reaction path (gas phase, electronic energies; machine-learned potential, ±3 kJ/mol)

OC[C@]12CC[C@H](CN1)C2 → NCC1CC=C(CO)C1

Reactant (Å):
O 0.96 -0.89 -2.64
C -0.16 -1.15 -1.81
C -0.09 -0.34 -0.53
C -0.06 1.18 -0.72
C -0.41 1.71 0.70
C -0.52 0.42 1.52
C 0.89 -0.19 1.59
N 1.14 -0.70 0.22
C -1.20 -0.52 0.51
H 1.71 -0.79 -2.05
H -0.22 -2.22 -1.56
H -1.05 -0.88 -2.38
H 0.91 1.51 -1.07
H -0.81 1.49 -1.45
H 0.36 2.38 1.10
H -1.35 2.25 0.70
H -1.00 0.53 2.49
H 1.64 0.55 1.87
H 0.94 -1.01 2.32
H 1.17 -1.72 0.26
H -1.29 -1.55 0.86
H -2.17 -0.15 0.19

Transition state (Å), 308 kJ/mol above it:
O 0.66 -1.08 -2.54
C -0.61 -1.15 -1.92
C -0.68 -0.22 -0.76
C -0.18 1.12 -0.77
C -0.46 1.70 0.62
C -0.39 0.41 1.45
C 1.03 -0.15 1.51
N 1.59 -0.43 0.19
C -1.21 -0.56 0.59
H 1.28 -1.02 -1.80
H -0.83 -2.16 -1.59
H -1.35 -0.87 -2.67
H 0.97 0.79 -0.64
H -0.26 1.72 -1.67
H 0.28 2.43 0.93
H -1.45 2.16 0.69
H -0.78 0.53 2.46
H 1.67 0.55 2.07
H 1.00 -1.07 2.10
H 2.48 -0.89 0.37
H -1.09 -1.61 0.85
H -2.28 -0.30 0.65

Product (Å), at 29 kJ/mol:
O 0.23 -1.84 -2.03
C -0.90 -0.98 -2.09
C -0.94 -0.12 -0.87
C -0.70 1.19 -0.81
C -0.54 1.66 0.61
C -0.32 0.34 1.38
C 1.16 -0.01 1.54
N 1.82 -0.30 0.26
C -1.03 -0.71 0.51
H 0.85 -1.46 -1.38
H -1.79 -1.62 -2.15
H -0.86 -0.36 -2.99
H 1.86 0.54 -0.30
H -0.61 1.84 -1.68
H 0.31 2.35 0.73
H -1.42 2.19 0.97
H -0.75 0.40 2.38
H 1.65 0.80 2.09
H 1.23 -0.91 2.15
H 2.77 -0.57 0.44
H -0.55 -1.69 0.58
H -2.07 -0.84 0.80

Changing bonds at start, saddle and product (Å; atoms numbered as listed): C3–N8 1.48, 2.47, 2.98; C4–H13 1.09, 1.20, 2.70; N8–H13 2.57, 1.60, 1.01